Calculated reactions (gas phase, electronic energies; relative to separate molecules; closed-shell steps only; from a machine-learned potential, ±0.7 kcal/mol)

From C#N.COP(=O)(OC)OC
→ COP(O)(C#N)(OC)OC: barrier 32.6 kcal/mol  (addition)
→ CO/C=N\P(=O)(OC)OC: barrier 67.7 kcal/mol
→ COP1(O)(OC)N=CCO1: barrier 75.3 kcal/mol
→ COP(=O)(OC)OCC=N: barrier 94.0 kcal/mol  (addition)

From CCCC(C)N[N+](=O)[O-]
→ CCCC(C)/N=[N+](\[O-])O: barrier 41.0 kcal/mol  ([1,3] hydrogen shift)
→ CCCC(C)=N.O=NO: barrier 52.6 kcal/mol
→ C=CCCC.N=[N+]([O-])O: barrier 56.8 kcal/mol
→ CCCC(C)O[N+](=N)[O-]: barrier 67.5 kcal/mol  ([1,3] shift of a group)